Isomers by computed energy, kcal/mol (gas phase, electronic energies; best shapes found)

C=C1C(=C)C(N)CC1=O < C=C(C=N)C(=C)C(C)=O < C=C1C(=[NH2+])CC([O-])=C1C < C=C1C(=O)CC2[NH2+]C[C-]12 < CC1=C2CNC1CC2=O
0, 12 ± 1, 14 ± 2, 67 ± 1, 73 ± 2

CC(C)(Cl)CCCC=N < CC(C)(CCl)CCC=N ≈ CC(C)(CCl)C/C=C/N
0, 3 ± 1, 3 ± 1

CC(F)PC(=O)O < CC=[PH](F)C(=O)O < CC(F)P=C(O)O
0, 6 ± 1, 20 ± 1

C/N=C(\C)C1=NOC1 < C=C(N=O)/C(C)=N/C < CC1=C(N=O)CN1C < C=[N+]=C(C)C(=C)[N-]O
0, 7 ± 1, 14 ± 1, 39 ± 2

CB1C=CNCO1 < C=N/C=C\B(C)O < CB1OCC1C=N < C[B-]1=CC[NH+]=CO1 < C=[O+]/[B-](C)=C\C=N
0, 8 ± 1, 20 ± 1, 32 ± 1, 67 ± 1

C=CC(C=C)=C1COCC1=N < C=C=C(C=C)C1=C(N)COC1 < C=C=C(C=C)[C@@]12COC[C@@H]1N2
0, 12 ± 1, 26 ± 1

C/C=C1\CCCC\C1=C(\C)F < C=C1CCCC/C1=C(\F)CC < C=C(F)C1=C(CC)CCCC1 < C=CC(C(=C)F)=C(CC)CC
0, 1 ± 1, 2 ± 1, 23 ± 1

CC1=NC[C@@H](C)[C@H]1N < CC1=C(N)C(C)CN1 < C=C1NC[C@@H](C)[C@H]1N < CC1CN/C(=C/N)C1 < C=CCC(N)C(C)=N < C=CCN/C(C)=C/N < C=CCNC(C)[C]N
0, 5 ± 1, 7 ± 1, 9 ± 1, 15 ± 1, 27 ± 1, 59 ± 1

C=C1CN(S)CCC1=O < C=C(C)C(=O)C/C=N/S < C=C1C[NH+]([S-])CCC1=O < C=CN(S)CC(=C)C=O
0, 2 ± 1, 8 ± 1, 17 ± 1

O=C1C[C@@H]2CN[C@H]1C2 < CC1CN=CC(=O)C1 < O=CCC1CC=NC1 < C=NC1CCCC1=O < O[C@@]12C[C@H]3C[C@@H]1N2C3 < C=C(O)C1CC=CN1 < OC1=C[C@@H]2CN[C@H]1C2 < [O-]/C=C/C1CC=[NH+]C1 < O=C1C[C@H]2[CH-][C@@H]1[NH2+]C2
0, 2 ± 1, 8 ± 1, 9 ± 1, 15 ± 1, 16 ± 1, 17 ± 1, 61 ± 1, 66 ± 1